Addition, calculated barrier and reaction energy (gas phase, no zero-point energy; relative to separate molecules; closed-shell steps only)

(barrier, reaction energy; eV)
CC(O)=C(N)N.O=C=C=C=CCl → CC(O)(C(N)=[NH2+])/C(C#C[O-])=C\Cl: 0.12 ± 0.04, -1.34 ± 0.04
BrCCC1=CC1.C=C=C(O)OC → C=C(C(=O)OC)[C@@H]1C[C@H]1CCBr: 0.45 ± 0.04, -4.11 ± 0.04
Cc1csc(S)c1.N/C(F)=C\F → CC1=CSC(=S)[C@@H]1[C@](N)(F)CF: 0.57 ± 0.04, -0.91 ± 0.04
C#CCC(=S)Br.CC1CNN1 → CC1CN[NH+]1/C=[C-]/CC(=S)Br: 0.83 ± 0.03, 0.63 ± 0.03
C=CCP.OC1=C(F)CN1 → O=C1NCC1(F)CCCP: 0.96 ± 0.03, -2.69 ± 0.03
C=CC=C=CN.CC1(SN)C=N1 → C=CC#C[C@@H](N)[C@H]1N[C@]1(C)SN: 1.12 ± 0.04, -1.25 ± 0.04
Cc1csc(S)c1.N/C(F)=C\F → CC1=CSC(=S)[C@@H]1[C@H](F)[C@@H](N)F: 1.28 ± 0.04, -0.93 ± 0.04
NNC(P)Br.O=NC1NS1 → NNC(Br)P[NH+]([O-])C1NS1: 1.34 ± 0.09, -0.25 ± 0.03
C/C=C(\F)Cl.NN/C=C(/N)O → CC[C@@](F)(Cl)[C@](N)(O)/C=N/N: 1.37 ± 0.03, -1.55 ± 0.03
CON1OC=C1C.FCNP → CON1O[C@@H](PNCF)[C@@H]1C: 1.52 ± 0.03, -1.50 ± 0.03
CSC(=S)CO.NC1(Cl)C=CC1 → CS[C@@](S)(CO)[C@@H]1C=C[C@@]1(N)Cl: 1.56 ± 0.04, -0.61 ± 0.04
C=C(C)OC#N.O=C/N=C\CCl → CC(C)(OC#N)C(CCl)N=C=O: 1.64 ± 0.04, -1.96 ± 0.04
C=C(OC)SS.CPC1=C(C)S1 → C=C1S[C@@]1(PC)[C@](C)(OC)SS: 1.65 ± 0.04, -1.60 ± 0.04
Cc1csc(Br)c1.O=c1ccc(=O)so1 → C=C1C=C(Br)S[C@@H]1[C@@]1(O)C=CC(=O)OS1: 1.75 ± 0.05, 0.37 ± 0.05
C=CNC(=C)C.ClC1=CSCC1 → C=C/N=C(/C)CC1(Cl)CCSC1: 1.77 ± 0.04, -1.10 ± 0.04
COC(=O)CCl.Cc1co[nH][nH]o1 → COC(O)(CCl)n1[nH]occ(C)o1: 1.80 ± 0.04, 0.14 ± 0.04
CC(=N)CCl.CC(C)NC=O → CC(C)N(C=O)C(C)(N)CCl: 1.85 ± 0.03, -0.38 ± 0.03
COC(O)C=O.OC1=C(F)NN1F → CO[C@@H](C=O)O[C@]1(F)NN(F)[C@H]1O: 1.90 ± 0.04, -1.64 ± 0.04
Cc1csc(Br)c1.O=c1ccc(=O)so1 → C=C1C=C(Br)S[C@@H]1O[C@H]1C=CC(=O)OS1: 2.30 ± 0.05, 0.87 ± 0.05
CC(C)=CSS.CCOc1onnc1Br → CCOC1(C/C(C)=C\SS)ONN=C1Br: 2.82 ± 0.05, -0.07 ± 0.05